Partners for C=CC: lowest calculated barriers found (gas phase, electronic energies; relative to separate molecules; closed-shell steps only; machine-learned potential)

formaldehyde oxide: CC1CCOO1, barrier -7 ± 1 kJ/mol, ΔE -282 ± 1 kJ/mol
nitrone: CC1CCN(C)O1, barrier 50 ± 2 kJ/mol, ΔE -139 ± 2 kJ/mol
hydroxyborane: CCCBO, barrier 51 ± 1 kJ/mol, ΔE -139 ± 1 kJ/mol
diazomethane: CC1CCN=N1, barrier 64 ± 2 kJ/mol, ΔE -161 ± 2 kJ/mol
phosphaethene: C=CCPC, barrier 65 ± 2 kJ/mol, ΔE -121 ± 1 kJ/mol
methyl azide: CC1CN=NN1C, barrier 81 ± 2 kJ/mol, ΔE -120 ± 2 kJ/mol
hydrazoic acid: CC1CN=NN1, barrier 89 ± 2 kJ/mol, ΔE -107 ± 2 kJ/mol
1,3-butadiene: CC1CC=CCC1, barrier 100 ± 1 kJ/mol, ΔE -183 ± 1 kJ/mol
isoprene: CC1=CCCC(C)C1, barrier 104 ± 1 kJ/mol, ΔE -184 ± 1 kJ/mol
phosphoric acid: CC(C)OP(=O)(O)O, barrier 104 ± 2 kJ/mol, ΔE -78 ± 2 kJ/mol
2-methoxybutadiene: COC1=CCCC(C)C1, barrier 108 ± 2 kJ/mol, ΔE -185 ± 2 kJ/mol
vinyl alcohol: CC(C)CC=O, barrier 115 ± 1 kJ/mol, ΔE -140 ± 1 kJ/mol
methylenetrimethylphosphorane: C=CCP(C)(C)(C)C, barrier 123 ± 2 kJ/mol, ΔE 14 ± 2 kJ/mol
hydrogen bromide: CC(C)Br, barrier 127 ± 1 kJ/mol, ΔE -99 ± 1 kJ/mol
boron trifluoride: CC(F)CB(F)F, barrier 128 ± 2 kJ/mol, ΔE 59 ± 2 kJ/mol
formic acid: CC(C)OC=O, barrier 134 ± 1 kJ/mol, ΔE -80 ± 1 kJ/mol
acetic acid: CC(=O)OC(C)C, barrier 134 ± 1 kJ/mol, ΔE -79 ± 1 kJ/mol
phenol: CC(C)C1C=CC=CC1=O, barrier 138 ± 2 kJ/mol, ΔE -27 ± 2 kJ/mol
aniline: C[C@@H]1C[C@@H]2C=C[C@H]1C(N)=C2, barrier 151 ± 3 kJ/mol, ΔE 6 ± 3 kJ/mol
N,N-dimethylvinylamine: C=CCC(C)N(C)C, barrier 161 ± 3 kJ/mol, ΔE -74 ± 2 kJ/mol
hydrogen fluoride: CC(C)F, barrier 182 ± 1 kJ/mol, ΔE -73 ± 1 kJ/mol
hydroxylamine: CC(O)CN, barrier 191 ± 9 kJ/mol, ΔE -238 ± 1 kJ/mol
phosphine: CC(C)P, barrier 192 ± 1 kJ/mol, ΔE -105 ± 1 kJ/mol
hydrazine: CC(C)NN, barrier 202 ± 1 kJ/mol, ΔE -95 ± 1 kJ/mol
methylamine: CNC(C)C, barrier 206 ± 1 kJ/mol, ΔE -85 ± 1 kJ/mol
silane: CCC[SiH3], barrier 207 ± 1 kJ/mol, ΔE -126 ± 1 kJ/mol
dimethylamine: CCCN(C)C, barrier 214 ± 2 kJ/mol, ΔE -84 ± 2 kJ/mol
water: CC(C)O, barrier 231 ± 1 kJ/mol, ΔE -63 ± 1 kJ/mol
trimethylamine: CC(C)CN(C)C, barrier 243 ± 9 kJ/mol, ΔE -105 ± 2 kJ/mol
trimethylphosphine: CC(C)CP(C)C, barrier 370 ± 2 kJ/mol, ΔE -96 ± 2 kJ/mol